Retro-[2+2] cycloaddition: 10 computed examples (gas phase, electronic energies; products apart; closed-shell steps only; from a machine-learned potential)

reaction energy, barrier in kJ/mol
CNC1(/C=C/N)NCO1 → C=N.CNC(=O)/C=C/N: -65 ± 3, 134 ± 3
CC[C@@H]1O[C@H]2NC[C@@H]12 → C1=CNC1.CCC=O: 65 ± 2, 176 ± 3
CN(F)C1(C)CCO1 → C=C(C)N(C)F.C=O: 73 ± 2, 202 ± 2
C[C@@]1(CN)C[C@@H](C=O)O1 → C=C(C)CN.O=CC=O: 68 ± 3, 232 ± 3
CC([BH2-][N+]1=CP(C)C1Cl)=C=N → C#[N+][BH2-]C(C)=C=N.C/P=C\Cl: 112 ± 3, 255 ± 9
CC(N)C1CN(C)C1 → C=CC(C)N.C=NC: 60 ± 2, 261 ± 9
C[C@@H]1OC[C@]1(C)N → C=C(C)N.CC=O: 4 ± 2, 278 ± 2
CCC1(OC)CCC1 → C=C.C=C(CC)OC: 80 ± 1, 290 ± 8
C=C=C[C@H]1[C@H](C)C[C@@H]1F → C=C=C/C=C/C.C=CF: 92 ± 3, 297 ± 9
NC1=CC(Cl)N1 → C#CN.N=CCl: 123 ± 2, 339 ± 2